Isomers, calculated energies in kcal/mol (gas phase, no zero-point energy; best shapes found; ±0.6 kcal/mol)

isomer,energy
NC(N)CC1CC=CO1,0.0
NC(N)CC/C=C\C=O,1.2
NC(N)/C=C/CCC=O,2.6
NC(N)/C=C/C/C=C\O,10.5

isomer,energy
C=N/C=C/C(C)C(=O)O,0.0
C[C@@H](C(=O)O)[C@@H]1C=NC1,5.9
C=NC1=C[C@@H](C)[C@@H](O)O1,12.7
C=N/C=C/C(C)=C(O)O,18.3

isomer,energy
CCC(CN)C(=O)F,0.0
CC/C(CN)=C(/O)F,18.2
CC[C@@H]1CN[C@@]1(O)F,19.4

isomer,energy
C=C1NC[C@@H]2CN[Si@H](C)[C@@]12Cl,0.0
C=C1CN[Si@H](C)[C@@]1(Cl)C(C)=N,3.6
C=C(N)[C@@]1(Cl)C(=C)CN[Si@@H]1C,6.2

isomer,energy
O=C=CCC=S,0.0
C=C=C(O)C=S,12.1
O=C=C1CC1S,16.6
OC1=C=CCS1,24.7
OC#C/C=C/S,27.4
OC#CCC=S,30.2

isomer,energy
OCC1(O)C=CCPC1,0.0
CPC/C=C\C(=O)CO,4.6
OC[C@@]12CPCC[C@@H]1O2,9.9
O[C@@]12CO[C@@H]1CCPC2,10.3